Computed reactions, easiest found (gas phase, electronic energies; reactants and products apart; ±0.5 kcal/mol)

reaction, barrier, reaction energy (kcal/mol)
COC[SiH3].S -> COC[SiH2]S.[H][H] | 47 | -11
COC[SiH3].S -> CO.[SiH3]CS | 59 | -9